Calculated reaction energies (electronic energies, gas phase; reactants and products apart; closed-shell steps only)

product, reaction energy (kcal/mol)

Start: CC1=C=CSN=C1CF
C#C/C(C)=C(/CF)N=S	24 ± 2
CC#CC=S.N#CCF	10 ± 1
CC1=C=CSN/C1=C/F	20 ± 1
CC1=C(CF)NSC#C1	31 ± 1
C=C1C2=CSNC12CF	35 ± 1
Start: N[Si]1(O)C=CCO1
C=CCO[Si](N)=O	32 ± 1
C=CCO[Si](=N)O	50 ± 1
Start: S=CC1CCNC1
C1=CSCNCC1	-2 ± 1
C1C[C@@H]2CS[C@@H]2N1	-8 ± 1
[S-]/C=C1/CC[NH2+]C1	26 ± 1
C1=CCNC1.C=S	29 ± 1
S=CC1[CH-]C[NH2+]C1	64 ± 1
C=NCC(C)C=S	10 ± 1
Start: CCC(O)(C#CBr)N=O
CCC(O)=C=C(Br)N=O	-8 ± 1
C=C.O/N=C(\O)C#CBr	7 ± 1
CCC(=C=C(O)Br)N=O	-4 ± 1
CCC(=O)C#CBr.N=O	18 ± 2
Start: CC/C=C1\CC(O)N1O
CCC/C(CC=O)=N\O	-21 ± 1
CC[C@@H](O)C1=N[C@H](O)C1	-33 ± 1
Start: CC(C)N[SiH3].CCCC(=O)Cl
CCCC(Cl)O[SiH2]NC(C)C	-41 ± 1
CCCC(O)(Cl)N([SiH3])C(C)C	-5 ± 1
CCC[C@@](O)(Cl)C[C@H](C)N[SiH3]	-9 ± 1
Start: C[C@@H]1C=N[C@@H]1O.Cn1[nH]c(=O)sc1=O
C[C@H]1[C@@H](O)N[C@H]1Oc1nn(C)c(=O)s1	-19 ± 1
C[C@@H]1C=N[C@@H]1OC(=O)SC(=O)N(C)N	0 ± 1